Computed reactions and barriers (gas phase, electronic energies; reactants and products apart; closed-shell steps only)

reactant: CC1=C(O)[C@:1](C)(CF)[C@@H:2]1C
product: CC(/C(O)=[C:1](\C)CF)=[CH:2]/C
bonds: broken C1-C2
reaction energy: -3 ± 1 kcal/mol
barrier: 43 ± 1 kcal/mol

---

reactant: C=C(C)[C:1](CC)([F:2])[SH:3]
product: C=C(C)[C:1](CC)=[S:3].[FH:2]
bonds: broken C1-F2, S3-H4; formed F2-H4
reaction energy: 7 ± 1 kcal/mol
barrier: 43 ± 1 kcal/mol

reactant: CC[C:3](S)([C:2](C)=[CH2:1])[F:4]
product: CC[C@:3]1(S)[CH2:1][C@:2]1(C)[F:4]
bonds: broken C3-F4; formed C1-C3, C2-F4
reaction energy: 7 ± 1 kcal/mol
barrier: 61 ± 1 kcal/mol

reactant: C=C(C)[C:1](F)([SH:2])[CH2:3]C
product: C=C(C)[C:1](F)=[S:2].C[CH3:3]
bonds: broken C1-C3, S2-H4; formed C3-H4
reaction energy: 13 ± 1 kcal/mol
barrier: 79 ± 1 kcal/mol

---

reactant: CCC(/C(Cl)=N/C)/[CH:1]=[N:2]/[OH:3]
product: CCC(/C(Cl)=N/C)[C:1]#[N:2].[OH2:3]
bonds: broken C1-H4, N2-O3; formed O3-H4
reaction energy: -30 ± 1 kcal/mol
barrier: 62 ± 1 kcal/mol

reactant: CCC(/C(Cl)=N/C)/[CH:1]=N/[OH:2]
product: CCC(/C(Cl)=N/C)[CH2:1]N=[O:2]
bonds: broken O2-H3; formed C1-H3
reaction energy: 16 ± 1 kcal/mol
barrier: 77 ± 1 kcal/mol

---

reactant: S=[N:1][C@@H]1O[CH2:2]C[C@H]1Br
product: [S-][NH:1][C@@H]1[O+]=[CH:2]C[C@H]1Br
bonds: broken C2-H3; formed N1-H3
reaction energy: 21 ± 2 kcal/mol
barrier: 38 ± 2 kcal/mol

reactant: Br[C@@H]1CCO[C@H:2]1N=[S:1]
product: BrC1CCO/[C:2]1=N/[SH:1]
bonds: broken C2-H3; formed S1-H3
reaction energy: -24 ± 2 kcal/mol
barrier: 49 ± 2 kcal/mol

reactant: Br[C@@H]1CC[O:3][C@H:2]1N=[S:1]
product: BrC1CC[O:3][S:1]N=[CH:2]1
bonds: broken C2-O3; formed S1-O3
reaction energy: -13 ± 2 kcal/mol
barrier: 49 ± 2 kcal/mol

reactant: S=N[C@@H:1]1OCC[C@H:2]1[Br:3]
product: S=N[C:1]1=[CH:2]CCO1.[BrH:3]
bonds: broken C1-H4, C2-Br3; formed Br3-H4
reaction energy: 13 ± 2 kcal/mol
barrier: 57 ± 2 kcal/mol

---

reactant: C=C[C@H]1C[C@@H:1]([Cl:2])[CH2:3][C@@H]1OC
product: C=C[C@H]1C[CH:1]=[CH:3][C@@H]1OC.[ClH:2]
bonds: broken C1-Cl2, C3-H4; formed Cl2-H4
reaction energy: 19 ± 1 kcal/mol
barrier: 59 ± 1 kcal/mol

reactant: Cl[C@@H]1C[C@H]([CH:2]=[CH2:1])[C@@H](O[CH3:3])C1
product: Cl[C@@H]1C[C@H]2[C@H](C1)O[CH2:3][C@H:2]2[CH3:1]
bonds: broken C3-H4; formed C1-H4, C2-C3
reaction energy: -10 ± 1 kcal/mol
barrier: 96 ± 1 kcal/mol

---

reactant: CC1NNC/C(=C/[CH3:1])C1=[O:2]
product: CC1NNCC(C=[CH2:1])=C1[OH:2]
bonds: broken C1-H3; formed O2-H3
reaction energy: 7 ± 1 kcal/mol
barrier: 31 ± 1 kcal/mol

reactant: C/[CH:1]=C1/CNN[CH:2]([CH3:3])[C:4]1=O
product: C[CH2:1]C(CNN[CH:2]=[CH2:3])=[C:4]=O
bonds: broken C2-C4, C3-H5; formed C1-H5
reaction energy: 23 ± 1 kcal/mol
barrier: 68 ± 1 kcal/mol

reactant: C/C=C1/CN[NH:1][CH:2]([CH3:3])C1=O
product: C/C=C(/CN[NH2:1])C(=O)[CH:2]=[CH2:3]
bonds: broken N1-C2, C3-H4; formed N1-H4
reaction energy: 18 ± 1 kcal/mol
barrier: 81 ± 1 kcal/mol

reactant: CC1N[NH:3]C/[C:2](=[CH:1]/C)C1=O
product: C[C@@H]1N[N:3]2C[C@@:2]2([CH2:1]C)C1=O
bonds: broken N3-H4; formed C1-H4, C2-N3
reaction energy: 6 ± 1 kcal/mol
barrier: 87 ± 1 kcal/mol

---

reactant: C[P:2]1C(N)[S:3]1.C[Si](N)(O)[N:1]=O
product: C[Si](N)(O)[N+:1]1([O-])[P:2](C)C(N)[S:3]1
bonds: broken P2-S3; formed N1-P2, N1-S3
reaction energy: -17 ± 2 kcal/mol
barrier: 10 ± 2 kcal/mol

---

reactant: C=C1CC/[C:1](=[N:2]/[O:3]C)[CH:4]1C
product: C=C(CC[C:1]#[N:2])[CH:4](C)[O:3]C
bonds: broken C1-C4, N2-O3; formed O3-C4
reaction energy: -25 ± 1 kcal/mol
barrier: 71 ± 2 kcal/mol

reactant: C=C1C[CH2:1]/C(=[N:2]/OC)C1C
product: C=C1C[CH:1]=C([NH:2]OC)C1C
bonds: broken C1-H3; formed N2-H3
reaction energy: 13 ± 1 kcal/mol
barrier: 75 ± 1 kcal/mol